[R]C1=CC(=O)OC1=O with ethanol (addition): computed barriers for 6 substituents R (gas phase, electronic energies; relative to separate molecules; lowest routes found; ±0.8 kcal/mol)

R = mercapto: CCO.O=C1C=C(S)C(=O)O1 → CCOC1(O)OC(=O)C=C1S

barrier, kcal/mol
CCO.O=C1C=C(S)C(=O)O1 → CCOC1(O)OC(=O)C=C1S: 34.7
CCO.COC1=CC(=O)OC1=O → CCOC1(O)OC(=O)C=C1OC: 34.6
CCO.CS(=O)C1=CC(=O)OC1=O → CCOC1(O)OC(=O)C=C1S(C)=O: 33.2
C#CC1=CC(=O)OC1=O.CCO → C#CC1=CC(=O)OC1(O)OCC: 38.2
CCO.O=C1C=C(Br)C(=O)O1 → CCOC1(O)OC(=O)C=C1Br: 33.9
CCO.O=C1C=C([SiH3])C(=O)O1 → CCOC1(O)OC(=O)C=C1[SiH3]: 39.2